Computed reactions and barriers (gas phase, electronic energies; products in contact; machine-learned potential)

O=S(C[O-:1])[CH3:2]>>[O-]S(C[OH:1])=[CH2:2]
broken C2–H3; formed O1–H3
barrier 63 ± 2 kJ/mol; energy change 47 ± 2 kJ/mol

C[S:3](=O)[CH2:1][O-:2]>>C[S:3](=O)[O:2][CH2-:1]
broken C1–S3; formed O2–S3
barrier 203 ± 1 kJ/mol; energy change 174 ± 2 kJ/mol

O=[S:2](C[O-:1])[CH3:3]>>[O-][S:2]C[O:1][CH3:3]
broken S2–C3; formed O1–C3
barrier 230 ± 2 kJ/mol; energy change 20 ± 1 kJ/mol

CS(=O)[CH2:1][O-:2]>>C/S([O-])=[CH:1]/[OH:2]
broken C1–H3; formed O2–H3
barrier 252 ± 2 kJ/mol; energy change 112 ± 2 kJ/mol

CS(=O)[CH2:1][O-:2]>>C/S([O-])=[CH:1]\[OH:2]
broken C1–H3; formed O2–H3
barrier 255 ± 2 kJ/mol; energy change 116 ± 1 kJ/mol

CC(C)(C[O-:1])[CH3:2]>>CC(C)(C[OH:1])[CH2-:2]
broken C2–H3; formed O1–H3
barrier 97 ± 1 kJ/mol; energy change 95 ± 1 kJ/mol

CC(C)([CH2:1][O-])[CH3:2]>>CC(C)([CH:1]=O)[CH2-:2].[H:3][H:4]
broken C1–H3, C2–H4; formed H3–H4
barrier 235 ± 1 kJ/mol; energy change 167 ± 1 kJ/mol

CC(C)(C)[CH2:1][O-:2]>>CC(C)(C)[CH-:1][OH:2]
broken C1–H3; formed O2–H3
barrier 244 ± 1 kJ/mol; energy change 144 ± 1 kJ/mol

O=[C:2](O)CC[O-:1]>>[O-][C:2]1(O)CC[O:1]1
formed O1–C2
barrier 40 ± 1 kJ/mol; energy change 34 ± 1 kJ/mol

O=C(O)[CH2:2][CH2:1][O-]>>O=[CH2:1].[O-]C(O)=[CH2:2]
broken C1–C2
barrier 46 ± 1 kJ/mol; energy change 29 ± 1 kJ/mol

O=C(O)[CH2:2]C[O-:1]>>[O-]/C(O)=[CH:2]/C[OH:1]
broken C2–H3; formed O1–H3
barrier 112 ± 1 kJ/mol; energy change -28 ± 1 kJ/mol

O=C(O)C[CH2:1][O-:2]>>O=C(O)C[CH-:1][OH:2]
broken C1–H3; formed O2–H3
barrier 259 ± 1 kJ/mol; energy change 151 ± 1 kJ/mol

N#[C:2][CH2:1][O-]>>N#[C-:2].O=[CH2:1]
broken C1–C2
barrier 23 ± 1 kJ/mol; energy change 4 ± 1 kJ/mol

N#C[CH2:1][O-:2]>>N#C[CH-:1][OH:2]
broken C1–H3; formed O2–H3
barrier 208 ± 1 kJ/mol; energy change 70 ± 1 kJ/mol

[CH2:1]([O-:2])[C:3]#[N:4]>>[CH2:1]1[C:3]([O-:2])=[N:4]1
broken C1–O2; formed C1–N4, O2–C3
barrier 268 ± 8 kJ/mol; energy change 35 ± 1 kJ/mol

C[O:2][CH2:1][O-]>>C[O-:2].O=[CH2:1]
broken C1–O2
barrier 71 ± 1 kJ/mol; energy change 67 ± 1 kJ/mol

CO[CH2:1][O-:2]>>CO[CH-:1][OH:2]
broken C1–H3; formed O2–H3
barrier 275 ± 1 kJ/mol; energy change 169 ± 1 kJ/mol

[O-][CH2:1][O:3][CH3:2]>>O=[CH:1][O-:3].[CH4:2]
broken C1–H4, C2–O3; formed H4–C2
barrier 304 ± 8 kJ/mol; energy change -187 ± 1 kJ/mol

[O-][CH2:1][O:3][CH3:2]>>O=[CH2:1].[CH2-:2][OH:3]
broken C1–O3, C2–H4; formed O3–H4
barrier 307 ± 1 kJ/mol; energy change 204 ± 1 kJ/mol

O=C([CH2:1][O-])[OH:2]>>O=C([CH:1]=O)[O-:2].[H:3][H:4]
broken C1–H3, O2–H4; formed H3–H4
barrier 90 ± 1 kJ/mol; energy change -38 ± 1 kJ/mol

O=[C:3](O)[CH2:1][O-:2]>>O=[C:3](O)[O:2][CH2-:1]
broken C1–C3; formed O2–C3
barrier 138 ± 1 kJ/mol; energy change 107 ± 1 kJ/mol

O=[C:3]([CH2:1][O-:2])[OH:4]>>[O-][C:3]1=[CH:1][O:2]1.[OH2:4]
broken C1–H5, C3–O4; formed O2–C3, O4–H5
barrier 176 ± 1 kJ/mol; energy change 107 ± 1 kJ/mol

O=C(O)[CH2:1][O-:2]>>[O-]/C(O)=[CH:1]/[OH:2]
broken C1–H3; formed O2–H3
barrier 181 ± 1 kJ/mol; energy change 3 ± 1 kJ/mol

O=C(O)[CH2:1][O-:2]>>[O-]/C(O)=[CH:1]\[OH:2]
broken C1–H3; formed O2–H3
barrier 182 ± 1 kJ/mol; energy change -10 ± 1 kJ/mol

Nc1ccc(C[O-:1])[cH:2]c1>>Nc1ccc(C[OH:1])[c-:2]c1
broken C2–H3; formed O1–H3
barrier 72 ± 3 kJ/mol; energy change 58 ± 3 kJ/mol

Nc1ccc([CH2:1][O-:2])cc1>>Nc1ccc([CH-:1][OH:2])cc1
broken C1–H3; formed O2–H3
barrier 210 ± 3 kJ/mol; energy change 68 ± 3 kJ/mol

Nc1cc[c:3]([CH2:1][O-:2])cc1>>Nc1cc[c:3]([O:2][CH2-:1])cc1
broken C1–C3; formed O2–C3
barrier 224 ± 3 kJ/mol; energy change 156 ± 3 kJ/mol

Nc1ccc(C[O-:1])c[cH:2]1>>Nc1ccc(C[OH:1])c[c-:2]1
broken C2–H3; formed O1–H3
barrier 381 ± 3 kJ/mol; energy change 75 ± 3 kJ/mol

Nc1cc[c:2](C[O-:1])[cH:3]c1>>NC1=C/C=[C-:2]/C[O:1]/[CH:3]=C\1
broken C2–C3; formed O1–C3
barrier 419 ± 3 kJ/mol; energy change 370 ± 3 kJ/mol

Fc1ccc(C[O-:1])[cH:2]c1>>Fc1ccc(C[OH:1])[c-:2]c1
broken C2–H3; formed O1–H3
barrier 68 ± 3 kJ/mol; energy change 52 ± 3 kJ/mol

Fc1ccc([CH2:1][O-:2])cc1>>Fc1ccc([CH-:1][OH:2])cc1
broken C1–H3; formed O2–H3
barrier 208 ± 3 kJ/mol; energy change 67 ± 3 kJ/mol

Fc1cc[c:3]([CH2:1][O-:2])cc1>>Fc1cc[c:3]([O:2][CH2-:1])cc1
broken C1–C3; formed O2–C3
barrier 219 ± 3 kJ/mol; energy change 154 ± 3 kJ/mol

Fc1ccc(C[O-:1])[cH:3][cH:2]1>>FC(/C=C\C1=[CH:3][O:1]C1)=[CH-:2]
broken C2–C3; formed O1–C3
barrier 397 ± 3 kJ/mol; energy change 340 ± 3 kJ/mol

[O-]Cc1cc[c:2]([F:3])[cH:1]c1>>[FH:3].[O-]Cc1cc[c:2]#[c:1]c1
broken C1–H4, C2–F3; formed F3–H4
barrier 403 ± 3 kJ/mol; energy change 271 ± 3 kJ/mol

F[c:3]1ccc([CH2:1][O-:2])cc1>>F[C:3]1([O-:2])C=CC(=[CH2:1])C=C1
broken C1–O2; formed O2–C3
barrier 439 ± 10 kJ/mol; energy change -5 ± 3 kJ/mol